Easiest reactions found, calculated (gas phase, electronic energies; reactants and products apart; closed-shell steps only; from a machine-learned potential, ±3 kJ/mol)

product, barrier, reaction energy (kJ/mol)

# C=N[C]C1=CC1.CCONCF
CCONC(F)/C(=N\C)C1=CC1	161	-209

# CO[C@](NO)(ON)[C@@H](C)Cl
CC(Cl)/C(=N/O)ON.CO	253	52
CC(Cl)C#N.CO.N=O.O	423	48